Computed reactions and their energies (gas phase, electronic energies; closed-shell steps only; from a machine-learned potential, ±0.5 kcal/mol)

From CC1(CO)COC=CO1

| product | reaction energy (kcal/mol) | kind |
|---|---|---|
| C=C(CO)COCC=O | 14 |  |
| C=C(CO)CO/C=C\O | 19 |  |
| C/C(=C/O)CO/C=C\O | 15 |  |
| C/C(=C\OCC=O)CO | 11 |  |

From CN1[C@@H](C=O)[C@]1(C)C=O

| product | reaction energy (kcal/mol) | kind |
|---|---|---|
| CC(=C\[O-])/[N+](C)=C\C=O | 3 | ring opening |
| CC(=C/[O-])/[N+](C)=C\C=O | 6 | ring opening |
| C=NC(C=O)/C(C)=C\O | -6 |  |
| C=NC(C)(C=O)/C=C/O | -4 |  |
| CN1/C(=C/O)C1(C)C=O | 19 | [1,3] hydrogen shift |

From CC#CC1(O)C[SiH2]1

| product | reaction energy (kcal/mol) | kind |
|---|---|---|
| CC1=C=C(O)C[SiH2]1 | -10 | [1,3] shift of a group |
| CC#CC(=O)[SiH2]C | -28 |  |
| C=C=C=C(O)C[SiH3] | -9 |  |
| C=C=C=C(O)[SiH2]C | -16 |  |
| CC1=CC(=O)C[SiH2]1 | -67 |  |